Calculated relative energies of isomers, kcal/mol (electronic energies, gas phase; best shapes found)

| isomer | energy |
|---|---|
| CC1=NC(C)CC1=C=O | 0.0 |
| C[C@@H]1C(=C=O)C[C@H]2CN21 | 26.4 ± 0.6 |
| O=C=C1CCN2CC2C1 | 31.9 ± 0.6 |
| C/C=N/CCC=C=C=O | 40.6 ± 0.6 |
| C/C=C(/C=O)CC1C=N1 | 46.3 ± 0.6 |

---

| isomer | energy |
|---|---|
| O=COC1C=NC1 | 0.0 |
| C=C/C=N/OC=O | 14.6 ± 0.5 |
| O=CO[C@@H]1[C@H]2CN21 | 18.8 ± 0.5 |
| O=CON1C=CC1 | 38.7 ± 0.5 |

---

| isomer | energy |
|---|---|
| CC/C(CO)=N/C | 0.0 |
| C=C(CC)N(C)O | 31.5 ± 0.5 |
| CCC1(C)ON1C | 33.3 ± 0.5 |

---

| isomer | energy |
|---|---|
| CC[C@@H]1CCO[C@]1(C)NO | 0.0 |
| CCCCCO/C(C)=N/O | 0.8 ± 0.7 |
| C=C[C@@H](CC)[C@](C)(O)NO | 10.0 ± 0.7 |
| C=C(NO)C(CC)CCO | 14.4 ± 0.7 |
| CC[C@@H]1CCO[C@]1(C)[NH2+][O-] | 17.5 ± 0.7 |

---

| isomer | energy |
|---|---|
| O=C=CC1COC=N1 | 0.0 |
| C/C(C#CO)=N\C=O | 29.0 ± 0.6 |
| OC#CC1COC=N1 | 31.8 ± 0.6 |
| O=C=C1C2COCN12 | 40.9 ± 0.6 |
| [O-]C#CC1COC=[NH+]1 | 44.2 ± 0.6 |

---

| isomer | energy |
|---|---|
| O=CC(Cl)(Br)C(=O)F | 0.0 |
| O=C1O[C@@H](F)[C@@]1(Cl)Br | 3.6 ± 0.6 |
| O=C(Br)[C@@]1(Cl)O[C@H]1F | 20.1 ± 0.6 |

---

| isomer | energy |
|---|---|
| CCC(=N)CC(C)(C)S | 0.0 |
| CSC(C)(C)CC(C)=N | 1.6 ± 0.6 |
| C=C(N)CC(C)(C)SC | 3.5 ± 0.6 |
| C=C([NH3+])[CH-]C(C)(C)SC | 60.9 ± 0.7 |
| [CH-]=C([NH3+])CC(C)(C)SC | 78.2 ± 0.6 |

---

| isomer | energy |
|---|---|
| C#CC(=O)C(=C)NC | 0.0 |
| C=N[C@@]12C[C@]1(O)C2=C | 32.8 ± 0.6 |
| C#CC1(O)C/C1=N\C | 36.2 ± 0.6 |

---

| isomer | energy |
|---|---|
| CN(C)N(S)C#N | 0.0 |
| C[NH+](C)N([S-])C#N | 19.6 ± 0.5 |
| CN(C)N([S-])C#[NH+] | 22.3 ± 0.5 |

---

| isomer | energy |
|---|---|
| N#CC1CCSN1 | 0.0 |
| N#CC(N)CC=S | 5.6 ± 0.5 |
| N#C[C@@H]1C[C@@H](S)N1 | 12.6 ± 0.5 |
| N#CC(=[NH2+])CC[S-] | 45.9 ± 2.1 |
| NC1=C=NC(S)C1 | 58.1 ± 0.5 |